Computed reactions, easiest found (gas phase, electronic energies; relative to separate molecules; products apart, ions in contact; closed-shell steps only)

reaction, reaction energy, barrier (kcal/mol)
C=C(C)N(S)C(O)=C=O>>CC(C)=[N+](S)C([O-])=C=O  +16.1 ± 2.1  29.7 ± 0.7
C=C(C)N(S)C(O)=C=O>>CC1(C)C(=O)C(=O)N1S  -39.0 ± 0.6  37.7 ± 0.6
CB[C@H]1C[C@@]1(C)O>>CBC/C=C(/C)O  -9.5 ± 0.5  18.2 ± 0.5
CB[C@H]1C[C@@]1(C)O>>CBO.CC1=CC1  +9.2 ± 0.5  34.4 ± 0.5
CB[C@H]1C[C@@]1(C)O>>CB=CC(C)(C)O  +7.6 ± 0.5  48.7 ± 0.6
CB[C@H]1C[C@@]1(C)O>>C=C(O)CCBC  -4.7 ± 0.5  58.8 ± 0.5
C#CC(=O)C(=O)C(C)(C)O>>C=C1OC(C)(C)C(=O)C1=O  -27.7 ± 0.4  57.0 ± 0.4
C#CC(=O)C(=O)C(C)(C)O>>C#C.CC1(C)OC(=O)C1=O  +11.7 ± 0.4  65.9 ± 0.4
C#CC(=O)C(=O)C(C)(C)O>>CC1(C)OC=C=C(O)C1=O  +13.5 ± 0.4  67.6 ± 0.5
C#CC(=O)C(=O)C(C)(C)O>>CC1(C)OC=CC(=O)C1=O  -33.4 ± 0.4  85.7 ± 0.4
C#CC(=O)C(=O)C(C)(C)O>>CC1(C)OCC(=C=O)C1=O  -32.0 ± 0.4  85.8 ± 0.4
C#CC(=O)C(=O)C(C)(C)O>>C#CC(=O)C=O.CC(C)=O  +16.5 ± 0.4  92.1 ± 0.4
C#CC(=O)C(=O)C(C)(C)O>>C.C#CC(=O)C(=O)C(C)=O  +16.1 ± 0.4  92.6 ± 0.5
C/[O+]=C/CF>>COC[CH+]F  +31.9 ± 0.3  33.0 ± 0.4
C/[O+]=C/CF>>C[O+]1CC1F  +16.1 ± 0.4  51.9 ± 0.4
C/[O+]=C/CF>>C=C=[O+]C.F  +14.0 ± 0.3  69.7 ± 0.4
C=CC(F)N=O.OC/C=C\CF>>O=N/C(F)=C/CC(CF)CCO  -28.4 ± 0.8  34.5 ± 0.9
C=CC(F)N=O.OC/C=C\CF>>O=N[C@H](F)CC[C@@H](/C=C/F)CO  -29.8 ± 0.8  35.2 ± 0.8
C=CC(F)N=O.OC/C=C\CF>>C[C@H]([C@@H](/C=C\F)CO)[C@@H](F)N=O  -28.5 ± 0.8  37.6 ± 0.8
C=CC(F)N=O.OC/C=C\CF>>C[C@H]([C@H](/C=C/F)CO)[C@H](F)N=O  -27.8 ± 0.8  40.0 ± 0.8
C=CC(Br)=C=S.ClC=C(Cl)Cl>>S=C1C(Br)=CCC(Cl)C1(Cl)Cl  -51.2 ± 0.8  24.7 ± 0.8
C=CC(Br)=C=S.ClC=C(Cl)Cl>>S=C1C(Br)=CCC(Cl)(Cl)C1Cl  -51.2 ± 0.8  26.1 ± 0.8